Loss of methane, calculated reaction energy and barrier (gas phase, electronic energies; products apart; closed-shell steps only)

(reaction energy, barrier; kJ/mol)
- CC/C(C)=C(\NC)C(C)C → C.C=C(C)/C(=N/C)C(C)C: 56 ± 3, 272 ± 3
- COC[Si](C)(O)CO → C.COC[Si](=O)CO: 172 ± 2, 288 ± 2
- C[C@H]1CN[C@](C)(C=O)C1 → C.CC1CNC(=C=O)C1: 124 ± 3, 316 ± 3
- CC/C(C)=C(\NC)C(C)C → C.C=C(C)/C(=N\C)C(C)C: 46 ± 3, 331 ± 9
- C=C(C)/C(C)=C\P → C.C=C=C(C)C=P: 121 ± 2, 340 ± 2
- CO[C@](C)(SCBr)[C@@H](C)N → C.COC(C)(C=N)SCBr: 86 ± 3, 361 ± 9
- CC(S)NCSN → C.NSCNC=S: 12 ± 2, 369 ± 9
- CC1(O)CCNCC1 → C.O=C1CCNCC1: 39 ± 2, 371 ± 2
- CCC(C)(CSS)NC → C.CC/C(=C/SS)NC: 50 ± 3, 393 ± 3
- C/N=C(/OC)C(C)=O → C.C=NC(=C=O)OC: 185 ± 2, 396 ± 2
- C=C(C)C(=O)C(C)=N → C.C=C(C)C(=O)C#N: 34 ± 2, 419 ± 2
- CCC(C)(CSS)NC → C.CC/C(CSS)=N/C: 56 ± 3, 420 ± 3